Calculated reactions, lowest barriers found (gas phase, no zero-point energy; products apart; closed-shell steps only)

Start: C=CCC(=O)C(CO)CS
* C=CC/C(O)=C\CO.C=S, activation energy 47.7 ± 0.7 kcal/mol   reaction energy +39.0 ± 0.7 kcal/mol
* C=CCC(=O)C(=C)CS.O, activation energy 60.0 ± 0.7 kcal/mol   reaction energy +9.5 ± 0.7 kcal/mol
* O=C1CCCSCC1CO, activation energy 62.2 ± 2.1 kcal/mol   reaction energy -19.6 ± 0.7 kcal/mol
* O=C1CCCOCC1CS, activation energy 64.2 ± 0.7 kcal/mol   reaction energy -10.4 ± 0.7 kcal/mol
* OC[C@H](CS)[C@H]1C=CCO1, activation energy 69.9 ± 0.7 kcal/mol   reaction energy +4.5 ± 0.7 kcal/mol
* C=CC.O=C=C(CO)CS, activation energy 71.1 ± 0.7 kcal/mol   reaction energy +27.8 ± 0.7 kcal/mol
* C=CCC=O.O/C=C/CS, activation energy 74.1 ± 0.7 kcal/mol   reaction energy +26.5 ± 0.7 kcal/mol
* C=CCC(=O)CCO.C=S, activation energy 84.6 ± 0.7 kcal/mol   reaction energy +25.4 ± 0.7 kcal/mol
* C=CCC(=O)CCS.C=O, activation energy 92.8 ± 0.7 kcal/mol   reaction energy +18.5 ± 0.7 kcal/mol

---

Start: CC(N)C1(N)CC1
* C=C[C@H](N)[C@@H](C)N, activation energy 68.1 ± 0.5 kcal/mol   reaction energy -3.2 ± 0.5 kcal/mol
* C=CC1(N)CC1.N, activation energy 75.7 ± 0.5 kcal/mol   reaction energy +19.0 ± 0.5 kcal/mol
* CCC(=N)C(C)N, activation energy 84.9 ± 0.5 kcal/mol   reaction energy -11.8 ± 0.5 kcal/mol
* C.N=CC1(N)CC1, activation energy 89.2 ± 2.1 kcal/mol   reaction energy +14.8 ± 0.5 kcal/mol

---

Start: C=C=C(C)OC(C)(O)OC=C
* C=CC(C)=O.C=COC(C)=O, activation energy 25.9 ± 0.5 kcal/mol   reaction energy -27.2 ± 0.5 kcal/mol
* C=C=C(C)OC(C)=O.CC=O, activation energy 31.4 ± 0.4 kcal/mol   reaction energy -8.9 ± 0.4 kcal/mol
* C=C=C(C)OC(C)=O.C=CO, activation energy 39.6 ± 0.5 kcal/mol   reaction energy +0.3 ± 0.4 kcal/mol
* C=C=C(C)OC(=C)O.CC=O, activation energy 55.1 ± 0.4 kcal/mol   reaction energy +17.4 ± 0.4 kcal/mol
* C=C=C(C)OC(=C)O.C=CO, activation energy 56.7 ± 0.4 kcal/mol   reaction energy +26.7 ± 0.4 kcal/mol

---

Start: C1=CP2CC2OC1
* C=C/C=P\CC=O, activation energy 20.6 ± 0.5 kcal/mol   reaction energy -3.6 ± 0.5 kcal/mol
* C=C/C=P/CC=O, activation energy 37.6 ± 0.5 kcal/mol   reaction energy -6.1 ± 0.5 kcal/mol
* C1=P[C@H]2C[C@@H]1CO2, activation energy 39.5 ± 0.6 kcal/mol   reaction energy -11.5 ± 0.5 kcal/mol
* C1=CP=CCCO1, activation energy 53.3 ± 0.5 kcal/mol   reaction energy -6.0 ± 0.5 kcal/mol
* C=CO/C=C\C=P, activation energy 54.5 ± 0.6 kcal/mol   reaction energy +12.3 ± 0.5 kcal/mol
* C=CP1C=CCO1, activation energy 56.1 ± 2.1 kcal/mol   reaction energy -19.9 ± 0.5 kcal/mol
* C1=COCCP=C1, activation energy 63.7 ± 0.5 kcal/mol   reaction energy -8.0 ± 0.5 kcal/mol